Computed reactions and barriers (gas phase, electronic energies; relative to separate molecules; products apart, ions in contact; closed-shell steps only; from a machine-learned potential)

CSCC1C[NH:1]C[CH2:2]C1=O>>CSCC1C[NH2+:1]C[CH:2]=C1[O-]
broken C2–H3; formed N1–H3
reaction energy 43.5 ± 0.7 kcal/mol; Ea = 61.8 ± 0.7 kcal/mol

C[S:1][CH2:2][CH:3]1CNCCC1=O>>C[SH:1].O=C1CCNC[C:3]1=[CH2:2]
broken S1–C2, C3–H4; formed S1–H4
reaction energy 23.8 ± 0.7 kcal/mol; Ea = 68.2 ± 0.7 kcal/mol

CSCC1C[NH:1][CH2:2][CH2:3]C1=O>>CSCC(C[N:1]=[CH2:2])C(=O)[CH3:3]
broken N1–H4, C2–C3; formed C3–H4
reaction energy 15.3 ± 0.7 kcal/mol; Ea = 75.9 ± 2.1 kcal/mol

CS[CH2:1][CH:2]1CNCC[C:3]1=O>>CS/[CH:1]=[CH:2]/CNCC[CH:3]=O
broken C1–H4, C2–C3; formed C3–H4
reaction energy 26.0 ± 0.7 kcal/mol; Ea = 79.6 ± 0.7 kcal/mol

CSC[CH:1]1CNC[CH2:2][C:3]1=O>>CSC[C:1](CNC[CH3:2])=[C:3]=O
broken C1–H4, C2–C3; formed C2–H4
reaction energy 25.3 ± 0.7 kcal/mol; Ea = 87.9 ± 0.7 kcal/mol

C/[C:4](F)=C\C#[CH:3].FCCN[N:2]=[CH2:1]>>C[C:4]1(F)C=C=[CH:3][CH2:1][N:2]1NCCF
formed C1–C3, N2–C4
reaction energy -0.7 ± 0.8 kcal/mol; Ea = 30.8 ± 0.8 kcal/mol

C#C/[CH:3]=[C:4](\C)F.FCCN[N:2]=[CH2:1]>>C#C[C@H:3]1[N:2](NCCF)[CH2:1][C@:4]1(C)F
formed C1–C4, N2–C3
reaction energy -7.4 ± 0.8 kcal/mol; Ea = 34.6 ± 2.2 kcal/mol

C=C(C([NH2:1])=[S:2])C(N)N>>C=C(C(=[NH:1])[SH:2])C(N)N
broken N1–H3; formed S2–H3
reaction energy 13.9 ± 0.6 kcal/mol; Ea = 40.5 ± 0.6 kcal/mol

C=C(C(N)=S)[CH:1]([NH2:2])[NH2:3]>>C=C(C(N)=S)[CH:1]=[NH:3].[NH3:2]
broken C1–N2, N3–H4; formed N2–H4
reaction energy 11.1 ± 0.6 kcal/mol; Ea = 57.6 ± 0.6 kcal/mol

NC([C:2](C(=S)[NH2:3])=[CH2:1])[NH2:4]>>N[C@@H]1[C@@:2](C([S-])=[NH:3])([CH3:1])[NH2+:4]1
broken N3–H5; formed C1–H5, C2–N4
reaction energy 26.9 ± 0.6 kcal/mol; Ea = 61.4 ± 0.6 kcal/mol

NC([C:2](C(=S)[NH2:3])=[CH2:1])[NH2:4]>>N[C@H]1[C@@:2](C([S-])=[NH:3])([CH3:1])[NH2+:4]1
broken N3–H5; formed C1–H5, C2–N4
reaction energy 28.5 ± 0.6 kcal/mol; Ea = 62.4 ± 0.6 kcal/mol

NC(N)[C:2](C([NH2:3])=[S:4])=[CH2:1]>>NC(N)[C:2]1([CH3:1])C(=[NH:3])[S:4]1
broken N3–H5; formed C1–H5, C2–S4
reaction energy 15.9 ± 0.6 kcal/mol; Ea = 65.4 ± 0.6 kcal/mol

C=[C:1](C(N)=S)[CH:2](N)[NH2:3]>>C=[CH:1]C(N)=S.N[CH:2]=[NH:3]
broken C1–C2, N3–H4; formed C1–H4
reaction energy 14.5 ± 0.6 kcal/mol; Ea = 88.4 ± 2.1 kcal/mol

C=C[C@:1](NN)([C@@H](C)O)[S:2]PC>>C=C/[C:1](=[NH+]\N)C(C)O.CP[S-:2]
broken C1–S2
reaction energy 23.4 ± 0.8 kcal/mol; Ea = 29.8 ± 0.8 kcal/mol

Br[C@]12OC[C@H:4]1[CH2:3]2.COC1(F)[NH:1][S:2]1>>CO[C@]1(F)[NH:1][CH2:3][C@@]2(Br)OC[C@H:4]2[S:2]1
broken N1–S2, C3–C4; formed N1–C3, S2–C4
reaction energy -73.1 ± 0.8 kcal/mol; Ea = 69.8 ± 2.2 kcal/mol

C[C:1]1([OH:2])[N:3]=C[S:4]1.Cl[N:7]1C(=[NH:5])[O:6]1>>C[C:1](=[O:2])[N:3](C=[S:4])[N:7](Cl)C([NH2:5])=[O:6]
broken C1–S4, O2–H8, O6–N7; formed N3–N7, H8–N5
reaction energy -87.1 ± 0.8 kcal/mol; Ea = -5.9 ± 0.8 kcal/mol

C[P:1]1[C:2](=O)[N:3]2C[CH:4]12>>C/[P:1]=[CH:4]\C[N:3]=[C:2]=O
broken P1–C2, N3–C4
reaction energy -22.1 ± 0.5 kcal/mol; Ea = 27.0 ± 0.5 kcal/mol

C[P:1]1C(=O)[N:2]2[CH2:3][CH:4]12>>C[P:1]1C(=O)[N:2]=[CH:4][CH2:3]1
broken P1–C4, N2–C3; formed P1–C3
reaction energy -34.2 ± 0.5 kcal/mol; Ea = 49.5 ± 2.1 kcal/mol

C[P:1]1[C:2](=O)[N:3]2C[CH:4]12>>C1[N:3]=[CH:4]1.C[P:1]=[C:2]=O
broken P1–C4, C2–N3
reaction energy 32.8 ± 0.5 kcal/mol; Ea = 53.4 ± 0.5 kcal/mol

C[P:1]1C2C[N:3]2[C:2]1=O>>C[P:1]1C2C[N:3]21.[O+]#[C-:2]
broken P1–C2, C2–N3; formed P1–N3
reaction energy 13.8 ± 0.5 kcal/mol; Ea = 56.0 ± 0.5 kcal/mol

CP1C2[N:2]([C:1]1=O)[CH2:3]2>>CP(C1[N:2]=[CH:3]1)[CH:1]=O
broken C1–N2, C3–H4; formed C1–H4
reaction energy 17.5 ± 0.5 kcal/mol; Ea = 59.4 ± 2.1 kcal/mol

[NH2+]=C1C=C[CH:1]([OH:2])[O:3]1>>[NH2+]=C(/C=C\[CH:1]=[O:2])[OH:3]
broken C1–O3, O2–H4; formed O3–H4
reaction energy 5.4 ± 0.5 kcal/mol; Ea = 29.9 ± 0.5 kcal/mol